Lowest calculated barriers found (gas phase, electronic energies; reactants and products apart; ±0.03 eV)

Reactions of C=C[C@](O)(Cl)[BH2-][O+](C)[C@H]1C=N1
- C=CC(=O)[BH2-][O+](C)C1C=N1.Cl: energy change +0.46 eV, barrier 1.48 eV

* * *

Reactions of FSN=C=CP=S.SC1OCO1
- C=C=NSF.S=PSC1OCO1: energy change -0.50 eV, barrier 0.89 eV